Isomers by computed energy, kcal/mol (electronic energies, gas phase; best shapes found)

CC(=O)C1CCNC1  0.0
C/C(O)=C1\CCNC1  9.8 ± 0.6
C=C(CC=N)C(C)O  19.2 ± 0.6
C=NCC(=C)C(C)O  26.8 ± 0.6
C[C@H](O)[C@]12CCN1C2  38.8 ± 0.6
C/C([O-])=C1\CC[NH2+]C1  41.9 ± 0.6
C/C(O)=C1\C[CH-][NH2+]C1  70.0 ± 0.6

CC(Cl)c1nc(=O)oo1  0.0
CC(Cl)C(=O)N1OC1=O  6.4 ± 0.6
C/C(Cl)=C1\NC(=O)OO1  12.5 ± 0.6

C=COC1=CC1C  0.0
C=CO[C]/C=C\C  4.3 ± 0.3
C[CH-]/[O+]=C1C=C/1C  49.1 ± 2.0

C=C=C(CC)C(C)C=O  0.0
C=C=C(CC)/C(C)=C/O  5.2 ± 0.4
CCC1=C(C)C1(C)C=O  7.8 ± 0.4

O=C=NC/C=C/CCO  0.0
O=C=NC/C=C\CCO  1.1 ± 0.6
N#COC1CCOCC1  9.0 ± 0.6
C[C@H]1OCC[C@@H]1OC#N  10.8 ± 0.6
C=CC(CCO)OC#N  22.6 ± 0.6

CC(=O)C(C)(S)CCN  0.0
C[C@@]1(CCN)S[C@]1(C)O  3.4 ± 0.6
C=C(O)C(C)(S)CCN  13.1 ± 0.6